Isomers, calculated energies in eV (gas phase, no zero-point energy; best shapes found; from a machine-learned potential, ±0.03 eV)

| isomer | energy |
|---|---|
| C=C/C(C)=N\C(=O)/N=C(\C)Br | 0.00 |
| C=C/C(C)=N\C1N=C(Br)CO1 | 0.70 |
| C=C/C(C)=N\C=[N+](\[O-])C(=C)Br | 3.03 |
| C=C/C(C)=N\C1ON1C(=C)Br | 3.18 |
| C=C(Br)N1O/C1=N\C(C)=C/C | 3.21 |

| isomer | energy |
|---|---|
| C#CB(NC)C(=C)C=N | 0.00 |
| C#CB(NC)C1=CNC1 | 0.67 |
| C=C(C=N)B1C(=C)N1C | 1.02 |
| C#C[B-]1=C(C=N)C[NH+]1C | 1.54 |
| CNB1[C@]23C=[NH+][CH-][C@]12C3 | 2.24 |

| isomer | energy |
|---|---|
| CCC(C=O)CN=C=O | 0.00 |
| CCC1C=NC(=O)OC1 | 0.07 |
| C=C(/C=N\C(=O)O)CC | 0.10 |
| CCC1=CN=C(O)OC1 | 0.23 |
| CC/C(=C/N=C=O)CO | 0.33 |
| CCC(C=O)/C=N\C=O | 0.80 |
| C=NC(=O)OC/C=C\C | 0.84 |

| isomer | energy |
|---|---|
| CC1=C(F)CC(Cl)=NC1 | 0.00 |
| C=C1CN=C(Cl)C1(C)F | 0.30 |
| C=C1CNC(CCl)=C1F | 0.59 |
| C=C1CN[C@]2(Cl)C[C@]12F | 1.34 |
| N=C(Cl)CC(F)=C1CC1 | 1.60 |
| C[C@]12CN1[C@]1(Cl)C[C@]21F | 2.43 |